Easiest reactions found, calculated (gas phase, no zero-point energy; products apart, ions in contact; closed-shell steps only)

# C#C[C@@]1(O)N=C[C@H]1SN=C
- C#C/C(O)=N/C=C\SN=C: barrier 36.1 ± 0.8 kcal/mol, energy change -16.9 ± 0.7 kcal/mol  (ring opening)
- C#C/C(O)=C\SN=C.C#N: barrier 43.2 ± 2.1 kcal/mol, energy change -2.5 ± 0.7 kcal/mol  (retro-[2+2] cycloaddition)
- C#CC(=O)C(C=N)SN=C: barrier 55.5 ± 0.7 kcal/mol, energy change -15.9 ± 0.7 kcal/mol

# C=C(N)N(/C=C\C)C(C)C
- C=C([NH-])/[N+](=C\CC)C(C)C: barrier 42.5 ± 0.7 kcal/mol, energy change 30.1 ± 0.7 kcal/mol  ([1,5] hydrogen shift)
- C/C=C\N=C(\C)N.C=CC: barrier 47.0 ± 0.7 kcal/mol, energy change 6.1 ± 0.7 kcal/mol  (loss of propene)

# CC(=O)C1(C)CCSC1
- C=C(O)C1(C)CCSC1: barrier 69.3 ± 0.6 kcal/mol, energy change 11.9 ± 0.6 kcal/mol  ([1,3] hydrogen shift)
- C=C=O.CC1CCSC1: barrier 89.8 ± 0.6 kcal/mol, energy change 29.0 ± 0.6 kcal/mol  (loss of ketene)
- CC1(CS)CCCC1=O: barrier 100.6 ± 2.1 kcal/mol, energy change 0.6 ± 0.6 kcal/mol

# CN=C=C(Br)OCN
- C=[NH2+].CN=C=C=O.[Br-]: barrier 26.6 ± 0.6 kcal/mol, energy change 25.0 ± 0.6 kcal/mol
- C/N=C\C(=O)Br.C=N: barrier 27.2 ± 0.6 kcal/mol, energy change -8.5 ± 0.6 kcal/mol

# C=C(CN)CCN(N)BCN
- BN(N)CCC(=C)CN.C=N: barrier 73.4 ± 0.8 kcal/mol, energy change 29.3 ± 0.8 kcal/mol

# C#C/C(=C/C(O)OC=N)CO
- C#C/C(=C/C=O)CO.N=CO: barrier 36.5 ± 0.8 kcal/mol, energy change 10.6 ± 0.8 kcal/mol
- C#CC(/C=C/O)(CO)NC=O: barrier 37.1 ± 0.8 kcal/mol, energy change -6.3 ± 0.8 kcal/mol  ([3,3] sigmatropic shift)